Addition, calculated barrier and reaction energy (gas phase, electronic energies; relative to separate molecules; closed-shell steps only; from a machine-learned potential)

(barrier, reaction energy; kcal/mol)
CSCC(=O)O.c1cc[nH]c1 | CSCC(=O)OC1C=CNC1 | 35.8 ± 0.8 | +8.9 ± 0.8
C#[N+][O-].O=C(O)CCC(=O)O | O=C(O)CCC(=O)O/C=N\O | 10.0 ± 0.8 | -24.2 ± 0.8
C1=CCC=C1.O=C(O)CO | O=C(O)[C@@H](O)[C@@H]1C=CCC1 | 41.7 ± 2.0 | -21.4 ± 0.4
O=C(O)CC1CC1.Oc1ccccc1 | OC(O)(CC1CC1)Oc1ccccc1 | 37.6 ± 0.6 | +3.1 ± 0.6
C=COC.CC(=O)NCC(=O)O | C=C(NCC(=O)O)OCCOC | 61.0 ± 0.8 | +15.8 ± 0.8
C=COC.COCCC(=O)O | COCCC(=O)OC(C)OC | 34.3 ± 0.4 | -19.7 ± 0.5